[R]C(O)C=CC=O: calculated barriers for 13 substituents R (electronic energies, gas phase; closed-shell steps only; lowest routes found)

R = chloro: O=C/C=C/C(O)Cl → O=CC[C@@H]1O[C@H]1Cl

| R | barrier (kJ/mol) | reaction energy (kJ/mol) |
|---|---|---|
| tert-butyl | 276 ± 2 | +49 ± 2 |
| H | 279 ± 1 | +50 ± 1 |
| methyl | 279 ± 1 | +53 ± 1 |
| ethyl | 280 ± 1 | +52 ± 1 |
| 4-chlorophenyl | 288 ± 4 | +48 ± 4 |
| difluoromethyl | 289 ± 3 | +55 ± 3 |
| propargyl | 291 ± 2 | +61 ± 2 |
| dihydroxyboryl | 294 ± 3 | +48 ± 3 |
| trifluoromethyl | 297 ± 3 | +59 ± 3 |
| fluoro | 304 ± 2 | +70 ± 2 |
| chloro | 307 ± 2 | +67 ± 2 |
| acetamido | 307 ± 3 | +71 ± 3 |
| acetoxy | 315 ± 2 | +78 ± 2 |